Computed reactions, easiest found (electronic energies, gas phase; reactants and products apart; closed-shell steps only; ±0.6 kcal/mol)

product, barrier, reaction energy (kcal/mol)

Reactions of C=C(C)C1CO1.CBC
CB(C)C(C)(C)C1CO1	11	-29  (addition)
C[BH-]1CC(C)(C)C2C[O+]12	80	-31

Reactions of CC#CC1CO1.Oc1ccccc1
CC1=C([C@@H]2CO2)[C@]2(O)C=C[C@H]1C=C2	38	-5  ([4+2] cycloaddition)
C/C=C(/Oc1ccccc1)C1CO1	55	-26  (addition)
C/C(=C\C1CO1)Oc1ccccc1	55	-29  (addition)
CC1=C=COC[C@@H]2C(O)=CC=C[C@H]12	61	0

Reactions of C=C[Si@@H]([C@@H](C)S)[C@](C)(Cl)Br
C[C@H]1SCC[Si@@H]1[C@](C)(Cl)Br	53	-20
C=C[SiH]([SH+][CH-]C)C(C)(Cl)Br	71	56  ([1,2] shift of a group)

Reactions of C=N[C@@](C)(O)[C@@](C)(O)F
C=NC(C)(O)C(C)=O.F	46	8  (loss of hydrogen fluoride)
C=N.CC(=O)C(C)(O)F	46	14
C/N=C(\C)O.CC(=O)F	48	-4
C=NC(C)(O)C(=C)F.O	81	27  (loss of water)
C.C=NC(=O)C(C)(O)F	92	9  (loss of methane)

Reactions of COC1CO1.c1c[nH]cn1
COC(CO)C1N=CC=N1	31	-18
COC(=O)CC1CN=CN1	36	-49
CO[C@@H]([O-])C[C@@H]1C=[NH+]C=N1	38	36
COC(CO)c1ncc[nH]1	52	-39
CO[C@@H]1O[C@@H]1[C@H]1N=CCN1	64	3  (addition)
CO[C@@]1([C@@H]2C=NCN2)CO1	67	3  (addition)
C1=N[C@@H](CO[C@H]2CO2)NC1	72	2  (addition)

Reactions of FC1C=NOC1.N=c1oosc(=N)oo1
N=C1OOSC(N)(N2C=C(F)CO2)OO1	42	-3  (addition)
N=c1oo/c(=N/[C@@H]2NOC[C@@H]2F)oos1	55	-5  (addition)

Reactions of C#N.CC(C)C1CO1
CC(C)C(C#N)CO	51	-40
CC(C)C(O)CC#N	57	-43
[C-]#[N+]C(OC)C(C)C	72	-12

Reactions of CC(C)(C)C1CO1.CN
CNCC(O)C(C)(C)C	47	-32
CNC(CO)C(C)(C)C	49	-28